[R]COP(=O)(OC)OC (loss of formaldehyde): calculated barriers for 6 substituents R (gas phase, electronic energies; products apart; closed-shell steps only; lowest routes found; from a machine-learned potential, ±0.7 kcal/mol)

R = ethyl: CCCOP(=O)(OC)OC → C=O.CCCO[PH](=O)OC

barrier relative to R = H, reaction energy (kcal/mol)
R = ethyl, 0, +45
R = bromo, -8, +45
R = trifluoromethyl, -5, +45
R = H, 0, +45
R = hydroxymethyl, +4, +45
R = dimethylamino, -1, +48
(R = H: 106 kcal/mol)